Isomers by computed energy, kJ/mol (electronic energies, gas phase; best shapes found; ±2 kJ/mol)

NC1=COCOC1=O < N/C(C=O)=C(\O)C=O < NC1=COC(O)C1=O < NC1=CO[C@H]2O[C@@]12O
0, 2, 30, 141